Partners for O=S(=O)(Cl)CCl: lowest calculated barriers found (electronic energies, gas phase; reactants and products apart; closed-shell steps only)

| partner | products | barrier (kcal/mol) | reaction energy (kcal/mol) |
|---|---|---|---|
| vinyl alcohol | O=CCS(=O)(O)(Cl)CCl | 40.4 ± 0.7 | 29.3 ± 0.7 |
| cyclopentadiene | O=S(=O)(CCl)[C@@H]1C=C[C@H](Cl)C1 | 44.8 ± 2.3 | -21.2 ± 0.8 |
| 2-methoxybutadiene | COC1=CCOS(=O)(Cl)(CCl)C1 | 48.5 ± 0.9 | 32.5 ± 0.8 |
| borane | BCl.O=[SH](=O)CCl | 25.4 ± 0.6 | -28.4 ± 0.5 |
| hydrogen bromide | Cl.O=S(=O)(Br)CCl | 48.9 ± 0.5 | -1.7 ± 0.5 |
| methyl hydroperoxide | COOS(=O)(O)(Cl)CCl | 40.1 ± 0.7 | 28.1 ± 0.6 |